Computed reactions and their energies (electronic energies, gas phase; products in contact; from a machine-learned potential, ±0.7 kcal/mol)

reactant: NPC(C(CN[PH2:2])=[CH2:1])=[CH2:3]
product: NP/C(=C1\CN[PH:2][CH2:1]1)[CH3:3]
bonds: broken P2–H4; formed C1–P2, C3–H4
reaction energy: -22.4 kcal/mol

reactant: C=C(CN[PH2:1])[C:2](PN)=[CH2:3]
product: C=C1CN[PH:1][CH2:3][CH:2]1PN
bonds: broken P1–H4; formed P1–C3, C2–H4
reaction energy: -22.8 kcal/mol

reactant: NPC(C(CNP)=[CH2:1])=[CH2:2]
product: NPC1=C(CNP)[CH2:1][CH2:2]1
bonds: formed C1–C2
reaction energy: 5.6 kcal/mol

---

reactant: O=C1OC(=O)/[C:1](=C(/[O-])[OH:2])C1Cl
product: O=C1OC(=O)[C@@H:1](C(=O)[O-:2])[C@@H]1Cl
bonds: broken O2–H3; formed C1–H3
reaction energy: 8.9 kcal/mol

---

reactant: CS(=O)(=O)[CH2:1][C:2]([O-])(F)[O:3]C
product: CS(=O)([O-])=[CH:1][C:2](=O)F.C[OH:3]
bonds: broken C1–H4, C2–O3; formed H4–O3
reaction energy: -1.6 kcal/mol

reactant: C[S:2](=O)(=O)C[C:1]([O-])(F)[O:3]C
product: C[S:2](=O)([O-])(C[C:1](=O)F)[O:3]C
bonds: broken C1–O3; formed S2–O3
reaction energy: 36.3 kcal/mol

reactant: COC(F)([CH2:1]S(C)(=O)=O)[O-:2]
product: COC(F)([CH:1]=S(C)(=O)[O-])[OH:2]
bonds: broken C1–H3; formed O2–H3
reaction energy: 16.7 kcal/mol

reactant: COC([O-])(F)CS(=O)([CH3:1])=[O:2]
product: COC([O-])(F)CS(=O)(=[CH2:1])[OH:2]
bonds: broken C1–H3; formed O2–H3
reaction energy: 51.6 kcal/mol

reactant: C[O:4][C:1]([O-])(F)C[S:2](=O)(=O)[CH3:3]
product: C[O:4][CH3:3].O=[C:1](F)C[S:2](=O)[O-]
bonds: broken C1–O4, S2–C3; formed C3–O4
reaction energy: 3.8 kcal/mol